Easiest computed reactions found for NCC1C=CCC1, by partner (gas phase, no zero-point energy; relative to separate molecules; ±0.7 kcal/mol)

| partner | products | barrier (kcal/mol) | reaction energy (kcal/mol) |
|---|---|---|---|
| phosphaethene | CPC1C=C(CN)CC1 | 21 | -31 |
| furan | NC[C@H]1CC[C@@H]2[C@H]1[C@H]1C=C[C@@H]2O1 | 29 | -13 |
| hydrogen chloride | NC[C@H]1CCC[C@H]1Cl | 33 | -18 |
| boron trifluoride | NC[C@H]1CC[C@H](B(F)F)[C@@H]1F | 36 | 17 |
| isoprene | C=C(C)[C@H](C)[C@@H]1C=C(CN)CC1 | 37 | -23 |
| methylamine | CN[C@H]1CC[C@@H](CN)C1 | 54 | -17 |